Easiest reactions found, calculated (gas phase, no zero-point energy; reactants and products apart; closed-shell steps only)

ON[C@]12CC[C@H]1[C@@H]2F
- N=C1CC[C@H](O)[C@@H]1F: energy change -71 ± 1 kcal/mol   barrier 38 ± 2 kcal/mol
- N=C1CC[C@H]1[C@@H](O)F: energy change -61 ± 1 kcal/mol   barrier 52 ± 1 kcal/mol
- O/N=C1/CCCC1F: energy change -46 ± 1 kcal/mol   barrier 61 ± 2 kcal/mol
- ONC1=CCCC1F: energy change -36 ± 1 kcal/mol   barrier 74 ± 2 kcal/mol

COC/[N+](C)=C\C(N)=O
- COC[N+](C)=C=C(N)O: energy change +28 ± 1 kcal/mol   barrier 49 ± 1 kcal/mol  ([1,3] hydrogen shift)
- COC/[N+](C)=C\C(=N)O: energy change +13 ± 1 kcal/mol   barrier 52 ± 1 kcal/mol  ([1,3] hydrogen shift)
- COC[NH+](C)C1NC1=O: energy change +39 ± 1 kcal/mol   barrier 75 ± 1 kcal/mol

F[C@]1(Cl)N=CO[C@H]2C[C@H]21
- FC1CC=C(Cl)N=CO1: energy change -8 ± 1 kcal/mol   barrier 66 ± 1 kcal/mol
- C=C1CC(F)(Cl)N=CO1: energy change -13 ± 1 kcal/mol   barrier 70 ± 1 kcal/mol
- C=C[C@@H]1OC=N[C@]1(F)Cl: energy change -7 ± 1 kcal/mol   barrier 71 ± 2 kcal/mol
- [C-]#[N+][C@](F)(Cl)[C@@H]1C[C@@H]1O: energy change +29 ± 1 kcal/mol   barrier 73 ± 1 kcal/mol
- C1=CC1.O=C/N=C(\F)Cl: energy change +58 ± 1 kcal/mol   barrier 73 ± 1 kcal/mol  (retro-[4+2] cycloaddition)
- FC1(Cl)C=CCOC=N1: energy change -1 ± 1 kcal/mol   barrier 79 ± 2 kcal/mol
- O/C=N\C(F)(Cl)C1C=C1: energy change +32 ± 1 kcal/mol   barrier 87 ± 1 kcal/mol

C/N=C(\CO)C(C)=O
- C/N=C1\COC1(C)O: energy change +14 ± 1 kcal/mol   barrier 53 ± 1 kcal/mol
- C=NC(=C)C(C)=O.O: energy change +12 ± 1 kcal/mol   barrier 60 ± 1 kcal/mol  (loss of water)
- C=C(O)/C(CO)=N/C: energy change +9 ± 1 kcal/mol   barrier 71 ± 1 kcal/mol  ([1,3] hydrogen shift)
- CNC1(C(C)=O)CO1: energy change +15 ± 1 kcal/mol   barrier 74 ± 1 kcal/mol
- C.C/N=C1\COC1=O: energy change +15 ± 1 kcal/mol   barrier 84 ± 1 kcal/mol  (loss of methane)
- C=[N+]1[C-](CO)C1(C)O: energy change +60 ± 1 kcal/mol   barrier 88 ± 1 kcal/mol
- C/N=C/C(C)=O.C=O: energy change +20 ± 1 kcal/mol   barrier 96 ± 1 kcal/mol  (loss of formaldehyde)

C=C(O)CN.O=C=NC(=O)N=O
- NCC(=O)C/C(O)=N\C(=O)N=O: energy change -15 ± 1 kcal/mol   barrier 20 ± 2 kcal/mol  (addition)
- C=C(O)CNC(=O)N=O.N=C=O: energy change -14 ± 2 kcal/mol   barrier 21 ± 1 kcal/mol
- C=C(CN)O/C(O)=N\C(=O)N=O: energy change +1 ± 2 kcal/mol   barrier 52 ± 1 kcal/mol  (addition)
- C=C(CN)OC(=O)N=O.N=C=O: energy change +1 ± 2 kcal/mol   barrier 52 ± 1 kcal/mol

NC1=CC(Cl)N1.O=C1OSS1
- NC1=CC(Cl)[NH+]1C(=O)SS[O-]: energy change -4 ± 1 kcal/mol   barrier 13 ± 1 kcal/mol